Calculated reactions (electronic energies, gas phase; products apart; machine-learned potential, ±3 kJ/mol)

CC[CH:1](/C(Cl)=[C:4](\C)S)[S:2][CH3:3]>>CC/[CH:1]=C(\Cl)[CH:4](C)S.[S:2]=[CH2:3]
broken C1-S2, C3-H5; formed C4-H5
barrier 190 kJ/mol, reaction energy 121 kJ/mol

CCC(SC)/[C:1]([Cl:2])=[C:3](\[CH3:4])[SH:5]>>CCC(SC)[C:1](=[C:3]=[S:5])[CH3:4].[ClH:2]
broken C1-Cl2, C3-C4, S5-H6; formed C1-C4, Cl2-H6
barrier 289 kJ/mol, reaction energy 78 kJ/mol